Hydrogen transfer between molecules, calculated barrier and reaction energy (gas phase, no zero-point energy; relative to separate molecules; products in contact; closed-shell steps only; machine-learned potential)

(barrier, reaction energy; kcal/mol)
CS/C=C\N(C)C.O=P(O)(O)O → CSCC=[N+](C)C.O=P([O-])(O)O: 0.6 ± 0.8, -8.6 ± 0.8
C=CN(C)C.O=[N+]([O-])O → CC=[N+](C)C.O=[N+]([O-])[O-]: 1.5 ± 0.6, -9.5 ± 0.7
C=C1CPN1C.CC(=S)NO → C/C([S-])=N/O.CC1=[N+](C)PC1: 9.3 ± 0.8, 0.9 ± 0.8
O=C=CS.O=[O+][O-] → O=C=C[S-].O=[O+]O: 9.5 ± 2.1, -11.3 ± 2.1
C=C(C)/C=C/N(C)C.O=[O+][O-] → C=C(C)/C=C/[N+](=C)C.[O-]OO: 10.1 ± 2.2, 4.8 ± 2.1
CO/C=C/N(C)C.O=[O+][O-] → C=[N+](C)/C=C/OC.[O-]OO: 12.4 ± 2.2, 6.5 ± 2.2
CN(C)/C=C/c1ccco1.Cl → C[N+](C)=C/C=C1/CC=CO1.[Cl-]: 16.1 ± 0.8, 12.4 ± 0.8
CN(C)/C=C/c1ccncc1.O=[O+][O-] → C[N+](C)=C=Cc1ccncc1.[O-]OO: 24.7 ± 2.2, 19.5 ± 2.2
CN(C)/C=C/[SiH3].c1c[nH]cn1 → C[N+](C)=CC[SiH3].c1c[n-]cn1: 25.9 ± 0.8, 20.2 ± 0.8
S=c1cc[nH]s1.[C-]#[N+]C(=O)OCl → C#[N+]C(=O)OCl.[S-]c1ccns1: 29.2 ± 0.8, 27.1 ± 2.2
CN.CN(C)/C=C/[N+](=O)[O-] → C=[NH2+].CN(C)/C=C/N([O-])O: 46.4 ± 2.1, 45.5 ± 2.1
C=CC=C=O.NN → C=C/C=C/[O-].N=[NH2+]: 47.1 ± 2.1, 32.6 ± 2.1